Loss of ammonia: 12 computed examples (gas phase, electronic energies; products apart; closed-shell steps only)

barrier, reaction energy in kJ/mol
C=CNC(N)C=C → C=C/C=N/C=C.N: 218 ± 2, +31 ± 2
C=C(C)[SiH2]C(C)CN → C=C(C)[SiH2]C(=C)C.N: 278 ± 2, +49 ± 2
C=CC(N)N/C=C/Cc1ccccc1 → C=C/C=N/C=C/Cc1ccccc1.N: 233 ± 4, +27 ± 4
CC1=C2C[C@@H]2N[Si@@H](C)P1N → CC1=P[SiH](C)NC2=C1C2.N: 240 ± 3, +122 ± 3
NNC(N)(O)/C(=C\F)NO → N.N/N=C(O)\C(=C/F)NO: 242 ± 3, +28 ± 3
CSC(=O)COC(C)N → C=COCC(=O)SC.N: 321 ± 3, +82 ± 3
CC(N)(F)C#CCF → C=C(F)C#CCF.N: 330 ± 2, +98 ± 2
C=C=C1O[C@@H](N)[C@@]1(C)N → C=C=C1OC(N)C1=C.N: 314 ± 3, +83 ± 3
CCC(N)(NN)[SiH2]C → CC/C(=N/N)[SiH2]C.N: 229 ± 2, +10 ± 2
C[SiH2][C@@H](O)[C@@H](C)N → C=CC(O)[SiH2]C.N: 312 ± 2, +82 ± 2
C=C(C)N(CC)CC(C)(N)O → C=C(C)N(CC)CC(C)=O.N: 179 ± 3, +46 ± 3
C[SiH2][C@@H](O)[C@@H](C)N → C/C=C(/O)[SiH2]C.N: 303 ± 2, +50 ± 2